Calculated relative energies of isomers, kcal/mol (gas phase, electronic energies; best shapes found; from a machine-learned potential, ±0.7 kcal/mol)

isomer,energy
C[C@]12OCC(=O)O[C@H]1S2,0.0
O=C1CO/C(=C\S)CO1,4.5
C=C1OCC(=O)OC1S,7.6
C=C(C=S)OCC(=O)O,7.9
C=COCC(=O)OC=S,18.4
C=C(OC=C=O)C(O)S,42.6

isomer,energy
C/C=N\OC(O)(C=O)CC,0.0
CCC(=O)/C=[N+](/[O-])C(C)O,2.1
CC/C(O)=C/O/C(C)=N/O,7.3
CC/C(O)=C/OC(C)N=O,28.1

isomer,energy
CPC1=C(Cl)C(N)=NCC1C,0.0
CPC1=C(Cl)C(=N)NCC1C,1.5
CPC1=C(C)CNC(N)=C1Cl,8.2
C=C(C)/C(PC)=C(/Cl)C(=N)N,16.7
CPC1=C(C)C[NH2+]C([NH-])=C1Cl,41.0
CPC1=C(C)C[N-]C([NH3+])=C1Cl,48.3

isomer,energy
O=[N+]([O-])c1ccc(CO)cc1,0.0
O=NOc1ccc(CO)cc1,1.9
[O-][N+]1=C2C=CC(CO)=CC2O1,55.6
O=[N+]1C2=CC=C(CO)[C@H]([O-])[C@@H]21,127.1

isomer,energy
CC1=CC(C)=C(N)CO1,0.0
C=C(N)/C(C)=C\C(C)=O,2.6
CC1=CC(C)OC=C1N,4.9
C=C1C=C(C)C(N)CO1,5.4
CC1=C[C@]2(C)O[C@@H]2[C@@H]1N,13.4
C=C=C/C(C)=C(/N)CO,30.9

isomer,energy
Cc1ccc(C(=O)N=[N+]=[N-])cc1,0.0
Cc1ccc(-c2nnno2)cc1,13.3
CC1=CC(N=[N+]=[N-])C(=C=O)C=C1,47.6

isomer,energy
C[C@]12OCC[C@H]1S2,0.0
C=CC(S)C(C)=O,4.3
CC1(S)C=CCO1,5.8
C=CCOC(C)=S,9.7
CC(=S)/C=C\CO,14.1

isomer,energy
CC1C=C(CCl)CC1(C)C,0.0
CC(C)CC#CC(C)CCl,28.0
CC=C=C(CCl)CC(C)C,28.8

isomer,energy
C[C@@H]([C@H](C)CF)[C@@H]1BO1,0.0
B/C(O)=C(/C)C(C)CF,17.0
C[C@H](CF)[C@H](C)C1=[O+][BH2-]1,17.1

isomer,energy
CN(C)c1ccc(N[N+](=O)[O-])cc1,0.0
CN(C)c1ccc(/N=[N+](\[O-])O)cc1,6.2
CN(C)C1=CC(ON=O)C(=N)C=C1,12.7